Lowest calculated barriers found (electronic energies, gas phase; reactants and products apart; closed-shell steps only)

reaction, reaction energy, barrier (eV)
BO.C1O[C@H]1[C@@H]1CO1 >> C[C@H](OBO)[C@H]1CO1  -3.42 ± 0.02  1.71 ± 0.02
BO.C1O[C@H]1[C@H]1CO1 >> OBOCCC1CO1  -3.27 ± 0.02  1.58 ± 0.03
BO.C1O[C@H]1[C@H]1CO1 >> C=CC1CO1.OBO  -2.73 ± 0.02  1.67 ± 0.02
BO.Fc1ccc(C2CO2)cc1 >> OBOCCc1ccc(F)cc1  -3.28 ± 0.04  1.25 ± 0.04
BO.Fc1ccc(C2CO2)cc1 >> CC(OBO)c1ccc(F)cc1  -3.38 ± 0.04  1.59 ± 0.04
BO.Fc1ccc(C2CO2)cc1 >> OB[C@H]1C=C(F)CC=C1[C@H]1CO1  -0.03 ± 0.04  2.11 ± 0.04
BO.Fc1ccc(C2CO2)cc1 >> BOCC(O)c1ccc(F)cc1  -1.14 ± 0.04  2.20 ± 0.04
BO.Fc1ccc(C2CO2)cc1 >> BO[C@]1([C@H]2CO2)C=CC(F)=CC1  +0.90 ± 0.04  2.88 ± 0.04
BO.Fc1ccc(C2CO2)cc1 >> BO[C@H]1C=C(F)C=C[C@@H]1[C@H]1CO1  +0.91 ± 0.04  2.97 ± 0.04
BO.Fc1ccc(C2CO2)cc1 >> BO[C@@]1(F)C=C[C@H]([C@H]2CO2)C=C1  +0.72 ± 0.04  3.03 ± 0.04
BO.Clc1ccc(C2CO2)cc1 >> OBOCCc1ccc(Cl)cc1  -3.24 ± 0.04  1.25 ± 0.04
BO.Clc1ccc(C2CO2)cc1 >> [OH2+][BH2-]O/C=C/c1ccc(Cl)cc1  -0.85 ± 0.04  1.38 ± 0.04
BO.Clc1ccc(C2CO2)cc1 >> CC(OBO)c1ccc(Cl)cc1  -3.38 ± 0.04  1.60 ± 0.04
BO.Clc1ccc(C2CO2)cc1 >> OB[C@H]1C=C(Cl)CC=C1[C@H]1CO1  -0.04 ± 0.04  2.01 ± 0.04
FC(F)C1CO1.NO >> NOCC(O)C(F)F  -1.28 ± 0.02  2.10 ± 0.03
FC(F)C1CO1.NO >> COC(ON)C(F)F  -1.03 ± 0.02  3.39 ± 0.02
COC1CO1.NO >> CO.NOC1CO1  +0.01 ± 0.02  3.13 ± 0.02
CS(=O)(=O)C1CO1.NO >> CS(=O)(O)(ON)C1CO1  +1.74 ± 0.03  2.09 ± 0.03
CS(=O)(=O)C1CO1.NO >> CS(=O)(=O)C(CO)ON  -1.37 ± 0.03  2.23 ± 0.03
CS(=O)(=O)C1CO1.NO >> CS(=O)(O)(NO)C1CO1  +1.88 ± 0.03  2.33 ± 0.03
CS(=O)(=O)C1CO1.NO >> CS(=O)O.NOC1CO1  +0.21 ± 0.03  3.14 ± 0.03
CS(=O)(=O)C1CO1.NO >> C.NOS(=O)(=O)C1CO1  -0.17 ± 0.03  3.48 ± 0.09
CC#CC1CO1.c1c[nH]cn1 >> C=C=C(C1NC=CN1)C1CO1  +0.49 ± 0.03  1.66 ± 0.03
CC#CC1CO1.c1c[nH]cn1 >> C=C=C([C@H]1CNC=N1)[C@H]1CO1  -0.07 ± 0.03  1.98 ± 0.03
CC#CC1CO1.c1c[nH]cn1 >> C/C(=C\[C@H]1CO1)[C@@H]1C=NC=N1  -0.84 ± 0.03  2.13 ± 0.03
CC#CC1CO1.c1c[nH]cn1 >> C/C(=C\[C@H]1CO1)[C@H]1C=NC=N1  -0.86 ± 0.03  2.17 ± 0.03
CC#CC1CO1.c1c[nH]cn1 >> CC(=C=C1CO1)C1NC=CN1  +0.87 ± 0.03  2.21 ± 0.03
CC#CC1CO1.c1c[nH]cn1 >> CC#C[C@]1([C@H]2C=NCN2)CO1  +0.06 ± 0.03  2.86 ± 0.03